Loss of methane, calculated (gas phase, electronic energies; products apart; closed-shell steps only)

(barrier, reaction energy; kcal/mol)
C/C(O)=N\N | C.NN=C=O | 88.3 ± 0.4 | +13.6 ± 0.4
C[C@@H]1NP(O)[C@H](C)C1(C)C | C.CC1P(O)N=CC1(C)C | 102.2 ± 2.1 | +19.6 ± 0.7
CS[C@@](C)(S)[C@H](C)C#CCl | C.CSC(=S)C(C)C#CCl | 84.2 ± 2.1 | +8.6 ± 0.7
CC/C(Cl)=C(\N)C(C)=N | C.CC/C(Cl)=C(\N)C#N | 104.7 ± 0.6 | +7.9 ± 0.6
CC(=N)C1=NC=CC1 | C.N#CC1=NC=CC1 | 108.8 ± 0.6 | +11.6 ± 0.6
C[C@@H](F)[C@]1(C)C=NCO1 | C.CC(F)c1cnco1 | 73.7 ± 0.6 | +2.1 ± 0.6
CC(=C=CO)C(O)C(C)C | C.CC(C)C(O)C#CC=O | 83.9 ± 0.4 | +16.5 ± 0.4
CSC1=CCC(C)(O)C1 | C.CSC1=CCC(=O)C1 | 93.6 ± 0.6 | +10.4 ± 0.6
CC/C(F)=C(/CF)NC | C.C=C(F)/C(CF)=N/C | 70.3 ± 0.6 | +17.7 ± 0.6
COC1C(Cl)=C1C(C)=N | C.COC1C(Cl)=C1C#N | 105.6 ± 0.7 | +9.4 ± 0.7
C/C(=C(/O)CS)C(C)S | C.C/C(=C/S)C(=O)CS | 70.8 ± 0.6 | +8.0 ± 0.6
CC=C=C(O)NN | C.C#CC(=O)NN | 61.1 ± 0.5 | -3.1 ± 0.5